Lowest calculated barriers found (electronic energies, gas phase; reactants and products apart; closed-shell steps only)

# CC#CC(CC=O)CC=O
  CC#C[C@@H]1C=CO[C@H](O)C1   energy change -0.09 ± 0.02 eV, barrier 1.65 ± 0.02 eV
  C=COC(C)=C=CCC=O   energy change 0.81 ± 0.02 eV, barrier 2.19 ± 0.02 eV
  CC#CC(/C=C\O)CC=O   energy change 0.21 ± 0.02 eV, barrier 3.20 ± 0.02 eV
  CC1=C=C(CC=O)CC1O   energy change 1.63 ± 0.09 eV, barrier 3.64 ± 0.09 eV
  C=C=C1OCCC1CC=O   energy change 0.17 ± 0.02 eV, barrier 3.96 ± 0.02 eV


# C=C(O)[C@@H]1[C@@H](Cl)[C@H](O)[C@H]1NC
  CN[C@@H]1[C@@H](O)[C@H](Cl)[C@H]1C(C)=O   energy change -0.47 ± 0.03 eV, barrier 2.60 ± 0.03 eV
  C=C(O)C1=C[C@H](O)[C@H]1NC.Cl   energy change 0.93 ± 0.03 eV, barrier 2.95 ± 0.03 eV
  C=C(O)[C@@H](CNC)[C@@H](Cl)C=O   energy change -0.21 ± 0.03 eV, barrier 3.39 ± 0.03 eV
  C=C(O)[C@H](CCl)[C@@H](C=O)NC   energy change -0.21 ± 0.03 eV, barrier 3.43 ± 0.03 eV
  C=C(O)[C@@H]1C(Cl)=C[C@H]1NC.O   energy change 0.86 ± 0.03 eV, barrier 3.44 ± 0.03 eV
  C=C(O)[C@@H](/C=N\C)[C@@H](Cl)CO   energy change 0.08 ± 0.03 eV, barrier 3.98 ± 0.03 eV


# CC([SiH3])CC=O
  CC1CCO[SiH2]1   energy change -1.49 ± 0.02 eV, barrier 2.03 ± 0.02 eV
  C[C@@H]1C[C@@H]1O[SiH3]   energy change -0.24 ± 0.02 eV, barrier 2.20 ± 0.02 eV
  C=CO.C=C[SiH3]   energy change 1.38 ± 0.02 eV, barrier 2.55 ± 0.02 eV
  CC([SiH3])/C=C/O   energy change 0.34 ± 0.02 eV, barrier 3.01 ± 0.02 eV
  CC([SiH2-])CC=[OH+]   energy change 2.80 ± 0.09 eV, barrier 3.12 ± 0.09 eV
  C=CC.[C-]#[O+].[SiH4]   energy change 1.25 ± 0.02 eV, barrier 3.19 ± 0.02 eV
  C=C(C)[SiH3].C=O   energy change 1.25 ± 0.02 eV, barrier 3.23 ± 0.02 eV
  C=O.CC1C[SiH2]1   energy change 1.69 ± 0.02 eV, barrier 3.41 ± 0.02 eV
  O[C@H]1C[C@H]([SiH3])C1   energy change 0.57 ± 0.02 eV, barrier 3.92 ± 0.02 eV


# C#CCC(CC=O)OC
  C=C=C.CO/C=C\C=O   energy change 0.88 ± 0.02 eV, barrier 2.45 ± 0.02 eV
  CO[C@@H]1C=C=C[C@H](O)C1   energy change 0.75 ± 0.02 eV, barrier 2.47 ± 0.02 eV
  CO[C@@H]1C=C=C[C@@H](O)C1   energy change 0.79 ± 0.02 eV, barrier 2.50 ± 0.02 eV
  COC1C=C=COCC1   energy change 0.65 ± 0.02 eV, barrier 2.59 ± 0.02 eV


# Nc1ncn(O)n1
  NC1=NC(O)N=N1   energy change -0.70 ± 0.02 eV, barrier 1.48 ± 0.02 eV
  Nc1ncn([O-])[nH+]1   energy change 0.49 ± 0.02 eV, barrier 1.88 ± 0.02 eV
  N=c1[n-][n+](O)c[nH]1   energy change 1.23 ± 0.02 eV, barrier 2.86 ± 0.02 eV
  N=c1ncn(O)[nH]1   energy change 0.87 ± 0.02 eV, barrier 3.03 ± 0.02 eV


# COC(=O)CC(CC=O)c1ccco1
  CO[C@@]1(O)C[C@@H](c2ccco2)C=CO1   energy change 0.59 ± 0.02 eV, barrier 1.94 ± 0.02 eV
  C#CCC(=O)C(CC=O)CC(=O)OC   energy change 1.26 ± 0.02 eV, barrier 4.45 ± 0.02 eV


# C=C(C)O/C(CCS)=C1\CN1
  C=C(C)OC1(CCS)CC1=N   energy change -0.24 ± 0.03 eV, barrier 1.60 ± 0.09 eV
  C#CC.O=C(CCS)C1CN1   energy change 0.27 ± 0.03 eV, barrier 2.53 ± 0.03 eV
  C=C(C)OC(=C=NC)CCS   energy change -0.41 ± 0.03 eV, barrier 2.65 ± 0.03 eV
  C=C(C)O[C@@]1(CCS)[C@H]2CN21   energy change 0.10 ± 0.03 eV, barrier 2.93 ± 0.03 eV
  [CH]N/C=C(\CCS)OC(=C)C   energy change 0.82 ± 0.03 eV, barrier 3.85 ± 0.03 eV


# C=C=C[C@@H]1C[C@@H]1OC=C
  C=C=CC1C=C1.CC=O   energy change 1.33 ± 0.02 eV, barrier 2.81 ± 0.02 eV
  C=C=CCC(=C)OC=C   energy change -0.42 ± 0.02 eV, barrier 2.83 ± 0.02 eV
  C=C=CC(=C)COC=C   energy change -0.47 ± 0.02 eV, barrier 3.23 ± 0.02 eV
  C#C/C=C/CCOC=C   energy change -0.28 ± 0.02 eV, barrier 3.41 ± 0.02 eV


# CN(CP)NC#CN
  C/N=C/P.N=C=CN   energy change -0.71 ± 0.02 eV, barrier 1.37 ± 0.02 eV
  CN1CPC([C]N)N1   energy change -0.60 ± 0.02 eV, barrier 1.41 ± 0.02 eV
  C=NCP.N=C=CN   energy change -0.59 ± 0.02 eV, barrier 1.56 ± 0.02 eV
  CN1CPC(N)[C]N1   energy change -0.46 ± 0.02 eV, barrier 1.59 ± 0.09 eV
  C/N=C\P.N=C=CN   energy change -0.67 ± 0.02 eV, barrier 1.62 ± 0.02 eV
  CNCP.N=C=C=N   energy change 0.09 ± 0.03 eV, barrier 2.52 ± 0.02 eV


# CC(=O)CCC(CC=O)S(C)(=O)=O
  CC1(O)CCC(CC=O)=S(C)(=O)O1   energy change 1.89 ± 0.04 eV, barrier 2.16 ± 0.04 eV
  C=S(=O)(O)C(CC=O)CCC(C)=O   energy change 1.89 ± 0.04 eV, barrier 2.92 ± 0.04 eV
  CC(=O)CCC(CC=O)=S(C)(=O)O   energy change 1.82 ± 0.04 eV, barrier 3.16 ± 0.04 eV
  CC(=O)CCC=S(C)(=O)OCC=O   energy change 2.57 ± 0.04 eV, barrier 4.40 ± 0.10 eV
  C=CC(C)=O.CS(=O)(=O)CCC=O   energy change 1.07 ± 0.04 eV, barrier 4.60 ± 0.04 eV


# CN1OC1=C=N.OC1=CB1
  C[N+]1([BH-]2C=C2O)OC1=C=N   energy change -0.22 ± 0.03 eV, barrier -0.02 ± 0.03 eV
  CN1O[C@@]1(C#N)[C@@H]1B[C@H]1O   energy change -1.83 ± 0.03 eV, barrier 0.48 ± 0.03 eV


# O=C1CC1OC=S
  C=CC(=O)OC=S   energy change -1.71 ± 0.02 eV, barrier 1.30 ± 0.02 eV
  O=C1C=C1.O=CS   energy change 0.53 ± 0.02 eV, barrier 1.81 ± 0.02 eV
  O=CSOC1=CC1   energy change 1.19 ± 0.02 eV, barrier 2.77 ± 0.09 eV
  CC(=C=O)OC=S   energy change -0.57 ± 0.02 eV, barrier 3.03 ± 0.02 eV